Loss of formaldehyde: 10 computed examples (gas phase, electronic energies; products apart; closed-shell steps only; from a machine-learned potential, ±0.5 kcal/mol)

(barrier, reaction energy; kcal/mol)
- O=C(CCCO)/N=C/[SiH3] → C=O.CCC(=O)/N=C/[SiH3]: 94.8, 18.5
- CCC(C=N)SCO → C=O.CCC(S)C=N: 56.8, 20.7
- COCc1ccc(CO)cc1 → C=O.COCc1ccccc1: 90.0, 19.2
- OCCc1cccc(C2CC2)c1 → C=C1C=CC=C(C2CC2)C1.C=O: 60.2, 51.0
- OCCc1cccc(C2CC2)c1 → C=O.Cc1cccc(C2CC2)c1: 93.9, 19.8
- C=C=C=C(OC)SCC → C=CC#CSCC.C=O: 50.8, 5.8
- C#Cc1ccc(OOC)cc1 → C#CC1=CCC(=O)C=C1.C=O: 20.6, -27.6
- COCC=C=C(C)C(C)C → C=C/C=C(/C)C(C)C.C=O: 45.7, -3.7
- COC/C=N\C(C)=O → C=CNC(C)=O.C=O: 53.6, -0.4
- COCc1cccc(CCO)c1 → C=O.COCc1cccc(C)c1: 92.9, 19.2